Calculated reactions, lowest barriers found (gas phase, electronic energies; reactants and products apart; from a machine-learned potential, ±3 kJ/mol)

reaction, barrier, reaction energy (kJ/mol)
C[BH2-]/[NH+]=C/Cc1cccs1 >> CBNCCc1cccs1  113  -139
C[BH2-]/[NH+]=C/Cc1cccs1 >> CBN=CCc1cccs1.[H][H]  198  +31
C[BH2-]/[NH+]=C/Cc1cccs1 >> BN=CCc1cccs1.C  219  +6
C[BH2-]/[NH+]=C/Cc1cccs1 >> C#[N+][BH2-]C.C=C1CC=CS1  259  +192
C[BH2-]/[NH+]=C/Cc1cccs1 >> C[BH2-]/[NH+]=C/CC1=CC[C]S1  299  +251
C[BH2-]/[NH+]=C/Cc1cccs1 >> C[BH2-][N+]1=CCC12C=CCS2  311  +119
CC[C@@H]1S[C@H]1P.NC#CC=S >> CC[C@@H]1S[C@H]1PSC=C=CN  117  -154
CB1C(O)=C(C)CN(O)C1C >> C/C=[N+]1\CC(C)=C(O)[B-]1(C)O  96  -277
CB1C(O)=C(C)CN(O)C1C >> CB1[C@@H](C)N2C[C@](C)(O2)[C@H]1O  285  +83
CB1C(O)=C(C)CN(O)C1C >> CB1C(O)=C(C)C[NH+]([O-])C1C  314  +62